Easiest reactions found, calculated (electronic energies, gas phase; reactants and products apart; closed-shell steps only)

From S=CN1CC2=NCC21
* C=NC1=CN(C=S)C1, reaction energy -139 ± 2 kJ/mol, barrier 82 ± 2 kJ/mol
* C=CN(C=S)CC#N, reaction energy -265 ± 2 kJ/mol, barrier 135 ± 2 kJ/mol
* S/C=N/CC1=NC=C1, reaction energy 13 ± 2 kJ/mol, barrier 208 ± 3 kJ/mol

From CC/C(C=N)=C/O
* CC/C(C=O)=C/N, reaction energy -22 ± 2 kJ/mol, barrier 16 ± 2 kJ/mol
* CCC(C=N)C=O, reaction energy 22 ± 2 kJ/mol, barrier 294 ± 2 kJ/mol
* C#N.CC/C=C/O, reaction energy 91 ± 2 kJ/mol, barrier 477 ± 9 kJ/mol

From CC(Cl)C1=NN1.N#CC1C=C1S
* C[C@H](Cl)C1([C@@H]2C(=S)[C@H]2C#N)NN1, reaction energy -197 ± 4 kJ/mol, barrier 67 ± 4 kJ/mol
* C[C@H](Cl)C1=NN1[C@H]1[C@H](S)[C@H]1C#N, reaction energy -177 ± 4 kJ/mol, barrier 67 ± 4 kJ/mol
* C[C@H](Cl)C1(SC2=C[C@@H]2C#N)NN1, reaction energy -139 ± 4 kJ/mol, barrier 128 ± 4 kJ/mol

From CC(/N=C(\N)CF)=N\S
* C/C(=N/C(=N)CF)NS, reaction energy 13 ± 3 kJ/mol, barrier 43 ± 3 kJ/mol

From CCN1OCOB(C)C1=O
* C/C=N\C(=O)B(C)OCO, reaction energy -78 ± 3 kJ/mol, barrier 279 ± 3 kJ/mol

From CNOC(C)(Cl)ON
* C=C(ON)ONC.Cl, reaction energy 103 ± 2 kJ/mol, barrier 113 ± 2 kJ/mol
* C=N.CC(O)(Cl)ON, reaction energy -98 ± 2 kJ/mol, barrier 247 ± 2 kJ/mol
* CNOC(CCl)ON, reaction energy 24 ± 2 kJ/mol, barrier 299 ± 2 kJ/mol

From COC(=S)CF.N=C(CP)ON
* COC(CF)SPCC(=N)ON, reaction energy -97 ± 4 kJ/mol, barrier 189 ± 4 kJ/mol
* CF.COC(=S)PCC(=N)ON, reaction energy -14 ± 4 kJ/mol, barrier 343 ± 4 kJ/mol

From CC#C[C@H](N)[C@](C)(F)S
* CC#CC(N)C(C)=S.F, reaction energy 49 ± 3 kJ/mol, barrier 187 ± 3 kJ/mol
* CC#CCN.CC(F)=S, reaction energy 76 ± 3 kJ/mol, barrier 381 ± 3 kJ/mol